Calculated relative energies of isomers, kJ/mol (gas phase, electronic energies; best shapes found; from a machine-learned potential)

C=CCC(C)C=O  0
C=CC(C)CC=O  1 ± 1
C[C@H]1C[C@@H]2C[C@H]1O2  43 ± 1

C=NC(=O)/N=C(\C)C(C)=N  0
C=NC(=O)/N=C(\C)C(=C)N  7 ± 3
C=N/C(O)=N/C(=C)C(C)=N  41 ± 3

CC(C)C(=O)N(C)S  0
CO/C(=N/S)C(C)C  58 ± 2
CC(C)C(=O)[NH+](C)[S-]  80 ± 2
CC(C)=C(O)N(C)S  99 ± 2
C[C@H]1C[C@]1(O)N(C)S  138 ± 2

N#CC1CCCCC1  0
N=C=C1CCCCC1  114 ± 2
[C-]#[N+]CC1CCCC1  120 ± 2
N=C1[C@H]2CCC[C@@H]1C2  120 ± 2
N=C1[C@@H]2CCCC[C@H]12  175 ± 2
C1=NC12CCCCC2  179 ± 2
C1CCC2=NC2CC1  180 ± 2
[C]1N[C@H]2CCC[C@@H]1C2  183 ± 2
C=CCCCC=C=N  209 ± 2

C/N=C(C)/C(CN)=N/C  0
C=N/C(CN)=C(\C)NC  19 ± 3
C/N=C(\C)C1(NC)CN1  61 ± 3

SC1=CC=CC1  0
SC1=CCC=C1  1 ± 2
S=C1CC=CC1  2 ± 2
SC1C=CC=C1  11 ± 2